Hydrogen transfer between molecules, calculated barrier and reaction energy (electronic energies, gas phase; relative to separate molecules; products in contact; machine-learned potential)

(barrier, reaction energy; eV)
C/C=C\C(=N)S.C=C(C)N1C=C1 → C/C=C\C(=N)[S-].C=C(C)[NH+]1C=C1: 0.02 ± 0.04, -0.03 ± 0.04
O=S(=O)(Cl)CCCl.[CH2-][S+](C)C → C[S+](C)C.O=S([O-])(Cl)=CCCl: 0.31 ± 0.03, -0.49 ± 0.03
O=C=NC(S)S.O=NC1=C(F)C1 → O=C=NC([S-])S.O=[N+]=C1CC1F: 0.77 ± 0.09, -0.05 ± 0.09
C/C=C/C#CS.C=NN1C=C1 → C/C=C/C#C[S-].C=N[N+]1=CC1: 0.89 ± 0.10, 0.26 ± 0.09
C/N=C(\C)C1=COO1.C=C1CC1N=S → C/[NH+]=C(\C)C1=COO1.C=C1C/C1=N/[S-]: 0.90 ± 0.10, -0.02 ± 0.10